Addition, calculated barrier (gas phase, electronic energies; relative to separate molecules; closed-shell steps only)

(barrier; kcal/mol)
N#C/C=C\C=O.c1ccncc1 | N#CC/C=C\Oc1ccncc1 | 62.0 ± 0.9
NCC(=O)O.S | NCC(O)(O)S | 40.0 ± 0.4
Br.O=C/C=C/c1cccs1 | O=CC(Br)Cc1cccs1 | 43.0 ± 0.7
Br.CC(=O)/C=C\C=O | CC(=O)CC(Br)C=O | 43.5 ± 0.6
C=COC.N/C=C\C=O | COCCC(C=N)C=O | 52.6 ± 0.6
O=C/C=C/c1ccc(F)cc1.O=CO | O=COC(O)/C=C/c1ccc(F)cc1 | 12.8 ± 1.0